Easiest reactions found, calculated (electronic energies, gas phase; relative to separate molecules; products apart, ions in contact; closed-shell steps only; from a machine-learned potential)

# C#CC[SiH2]Cc1ccccc1

| product | barrier (kcal/mol) | reaction energy (kcal/mol) | kind |
|---|---|---|---|
| C1=C[SiH2]CC2=CC=CCC2C=1 | 73.7 ± 0.8 | +20.8 ± 0.8 |  |
| C=C1C[SiH2]C=C2C=CC=CC12 | 101.2 ± 2.1 | -0.7 ± 0.8 |  |

# C[SiH2]C1CO1

| product | barrier (kcal/mol) | reaction energy (kcal/mol) | kind |
|---|---|---|---|
| C=CO[SiH2]C | 49.3 ± 2.0 | -40.9 ± 0.3 |  |
| C[SiH2]CC=O | 55.7 ± 2.0 | -28.8 ± 0.3 |  |
| C/[SiH]=C/CO | 63.1 ± 0.3 | +4.2 ± 0.3 |  |
| C/[SiH]=C\CO | 63.8 ± 0.3 | +4.4 ± 0.4 |  |

# CC1(C#N)CON1

| product | barrier (kcal/mol) | reaction energy (kcal/mol) | kind |
|---|---|---|---|
| C=O.CC(=N)C#N | 39.0 ± 2.1 | -29.1 ± 0.5 | retro-[2+2] cycloaddition |
| CC1(NC#N)CO1 | 80.3 ± 0.7 | -31.2 ± 0.5 |  |

# CCC(O)/C(=C/O)C(=S)Br

| product | barrier (kcal/mol) | reaction energy (kcal/mol) | kind |
|---|---|---|---|
| CCC(O)/C(C=O)=C(/S)Br | 7.0 ± 0.7 | +1.1 ± 0.7 | [1,5] hydrogen shift |
| Br.CCC(O)C(=C=S)C=O | 20.8 ± 0.7 | +19.0 ± 0.8 | loss of hydrogen bromide |
| CC[C@@H]1O[C@](S)(Br)/C1=C\O | 56.8 ± 0.7 | +16.9 ± 0.7 |  |
| CC[C@@H]1O[C@@H](O)[C@@H]1C(=S)Br | 79.2 ± 0.7 | +10.5 ± 0.7 |  |
| CC[C@@H]1O[C@]1(CO)C(=S)Br | 86.0 ± 0.7 | +18.8 ± 0.7 |  |

# C[Si](C)(C)C[SiH3]

| product | barrier (kcal/mol) | reaction energy (kcal/mol) | kind |
|---|---|---|---|
| C=[SiH2].C[SiH](C)C | 71.2 ± 0.5 | +55.1 ± 0.4 |  |
| C[SiH2]C[SiH](C)C | 79.9 ± 0.5 | +0.5 ± 0.4 |  |
| C=[Si](C)C.C[SiH3] | 81.5 ± 0.5 | +54.8 ± 0.4 |  |
| C.C[Si](C)=C[SiH3] | 84.4 ± 0.4 | +45.8 ± 0.4 | loss of methane |
| C[Si](C)(C)C=[SiH2].[H][H] | 87.2 ± 0.5 | +52.4 ± 0.4 | loss of hydrogen |
| C.C=[Si](C)C[SiH3] | 93.4 ± 0.5 | +51.8 ± 0.4 | loss of methane |

# CC(C)(O)/C(O)=C/OC#N

| product | barrier (kcal/mol) | reaction energy (kcal/mol) | kind |
|---|---|---|---|
| CC(C)(O)c1coc(=N)o1 | 42.6 ± 0.7 | -20.4 ± 0.7 |  |
| C#N.CC(C)(O)C(=O)C=O | 59.0 ± 0.7 | -6.0 ± 0.7 | loss of hydrogen cyanide |
| CC(C)(O)C(O)C(=O)C#N | 60.4 ± 0.8 | -21.6 ± 0.7 |  |
| CC(C)(O)/C(O)=C/N=C=O | 66.3 ± 2.1 | -31.9 ± 0.7 | [1,3] shift of a group |
| CC(C)(O)C(=O)COC#N | 73.1 ± 0.7 | -8.8 ± 0.7 |  |
| CC(C)=O.N#CO/C=C\O | 86.3 ± 0.7 | +13.9 ± 0.7 | loss of acetone |
| C.CC(=O)/C(O)=C/OC#N | 86.9 ± 0.7 | +5.9 ± 0.7 | loss of methane |

# CCCCC(=O)C#N

| product | barrier (kcal/mol) | reaction energy (kcal/mol) | kind |
|---|---|---|---|
| C=C(O)C#N.C=CC | 58.5 ± 0.6 | +31.5 ± 0.6 | loss of propene |
| CCC/C=C(/O)C#N | 71.2 ± 0.6 | +5.8 ± 0.6 | [1,3] hydrogen shift |
| C=CCC.N#CC=O | 79.5 ± 0.6 | +33.2 ± 0.6 |  |
| CC1CCC(=O)C1=N | 93.1 ± 0.6 | -7.5 ± 0.6 |  |

# C[SiH2]C(F)F

| product | barrier (kcal/mol) | reaction energy (kcal/mol) | kind |
|---|---|---|---|
| C[SiH](F)CF | 49.5 ± 0.4 | -48.8 ± 0.4 |  |
| C/[SiH]=C\F.F | 78.2 ± 0.3 | +38.0 ± 0.3 | loss of hydrogen fluoride |
| F.FC1C[SiH2]1 | 91.6 ± 0.4 | +36.2 ± 0.4 | loss of hydrogen fluoride |
| C=[SiH]C(F)F.[H][H] | 95.8 ± 0.4 | +60.8 ± 0.4 | loss of hydrogen |
| C[SiH]=C(F)F.[H][H] | 96.9 ± 0.4 | +59.4 ± 0.4 | loss of hydrogen |
| C=[SiH2].FCF | 100.1 ± 0.5 | +46.2 ± 0.4 |  |

# CN(C)/C=C/C(N)=O.[CH2-][S+](C)C

| product | barrier (kcal/mol) | reaction energy (kcal/mol) | kind |
|---|---|---|---|
| CN(C)/C=C/C(=N)[O-].C[S+](C)C | 15.3 ± 0.8 | +3.0 ± 0.8 | hydrogen transfer between molecules |

# C[C@@H]1OCS[C@@](C)(CF)[C@H]1C

| product | barrier (kcal/mol) | reaction energy (kcal/mol) | kind |
|---|---|---|---|
| C=C(CF)[C@@H](C)[C@H](C)OCS | 70.2 ± 2.2 | +20.6 ± 0.8 |  |
| C=C[C@H](C)[C@](C)(CF)SCO | 70.9 ± 0.8 | +17.8 ± 0.8 |  |
| C/C(CF)=C(\C)C(C)OCS | 79.5 ± 0.8 | +19.6 ± 0.8 |  |

# CC(/C(O)=C\S)=C(/N)Cl

| product | barrier (kcal/mol) | reaction energy (kcal/mol) | kind |
|---|---|---|---|
| C/C(C(=N)Cl)=C(\O)CS | 23.6 ± 0.6 | -7.1 ± 0.6 | [1,5] hydrogen shift |
| C/C(=C(\O)C=S)C(N)Cl | 30.2 ± 0.6 | -3.6 ± 0.6 | [1,5] hydrogen shift |
| CC(=C=N)/C(O)=C\S.Cl | 41.7 ± 0.6 | +23.9 ± 0.6 | loss of hydrogen chloride |
| CC(=C=CS)C(=N)Cl.O | 46.3 ± 0.7 | +24.2 ± 0.6 | loss of water |
| C/C(C(=O)CS)=C(/N)Cl | 49.6 ± 0.6 | -16.6 ± 0.6 | [1,3] hydrogen shift |

# CC(C)=CC(C)C=O

| product | barrier (kcal/mol) | reaction energy (kcal/mol) | kind |
|---|---|---|---|
| C=C(C)[C@@H]1[C@H](C)[C@@H]1O | 42.0 ± 0.3 | +20.8 ± 0.3 |  |
| CC(C)=C/C(C)=C/O | 73.6 ± 0.3 | +5.8 ± 0.3 | [1,3] hydrogen shift |
| C.C=C(C)/C=C\C=O | 78.0 ± 2.0 | +19.7 ± 0.3 | loss of methane |